Calculated reactions (gas phase, electronic energies; reactants and products apart; closed-shell steps only)

reactant: C[C@@:1]12C[C@@H]([C@@H]1F)[C@:2]2(N)[OH:3]
product: C[C@H:1]1C[C@H]([C:2](N)=[O:3])[C@@H]1F
bonds: broken C1-C2, O3-H4; formed C1-H4
reaction energy: -46.8 ± 0.6 kcal/mol
barrier: 34.6 ± 0.6 kcal/mol

reactant: C[C@]12C[C@H:1]([C@H]1F)[C@@:2]2(N)[OH:3]
product: C[C@]1([C:2](N)=[O:3])C[CH2:1][C@H]1F
bonds: broken C1-C2, O3-H4; formed C1-H4
reaction energy: -47.1 ± 0.6 kcal/mol
barrier: 35.1 ± 0.6 kcal/mol

reactant: CO[C@H](C)[C@:1]([CH3:2])([NH2:3])[C@@H:4](C)[Cl:5]
product: COC(C)[C:1](=[NH:3])[CH:4](C)[CH3:2].[ClH:5]
bonds: broken C1-C2, N3-H6, C4-Cl5; formed C2-C4, Cl5-H6
reaction energy: +13.5 ± 0.7 kcal/mol
barrier: 53.8 ± 0.7 kcal/mol

reactant: CO[C@H:1](C)[C@@](C)([C@@H](C)Cl)[NH2:2]
product: CO[C-:1](C)[C@@](C)([C@@H](C)Cl)[NH3+:2]
bonds: broken C1-H3; formed N2-H3
reaction energy: +69.1 ± 0.7 kcal/mol
barrier: 71.7 ± 0.7 kcal/mol

reactant: CO[C@H](C)[C@:1]([C@@H](C)Cl)([CH3:2])[NH2:3]
product: CO[C@H](C)[C:1]([C@@H](C)Cl)=[CH2:2].[NH3:3]
bonds: broken C1-N3, C2-H4; formed N3-H4
reaction energy: +17.7 ± 0.7 kcal/mol
barrier: 75.7 ± 0.7 kcal/mol

reactant: CO[C@H](C)[C@:1]([C@@H](C)Cl)([CH3:2])[NH2:3]
product: CO[C@H](C)[C:1]([C@@H](C)Cl)=[NH:3].[CH4:2]
bonds: broken C1-C2, N3-H4; formed C2-H4
reaction energy: +16.4 ± 0.7 kcal/mol
barrier: 85.7 ± 2.1 kcal/mol

reactant: CO[C@H](C)[C@:1](C)([NH2:2])[C@@H:3](C)Cl
product: COC(C)[C:1](C)=[NH:2].C[CH2:3]Cl
bonds: broken C1-C3, N2-H4; formed C3-H4
reaction energy: +17.0 ± 0.7 kcal/mol
barrier: 102.5 ± 0.7 kcal/mol

reactant: C=[C:1]([CH3:2])[O:3]/C=[C:4](/CCC)OC
product: C=[C:1]=[CH2:2].CCC[CH:4](C=[O:3])OC
bonds: broken C1-O3, C2-H5; formed C4-H5
reaction energy: +26.7 ± 0.5 kcal/mol
barrier: 67.0 ± 0.5 kcal/mol

reactant: CCC/C(=C/O[C:2](=[CH2:1])[CH3:3])OC
product: CCC/C(=C/O[CH:2]1[CH2:1][CH2:3]1)OC
bonds: broken C3-H4; formed C1-C3, C2-H4
reaction energy: +16.4 ± 0.4 kcal/mol
barrier: 86.0 ± 2.0 kcal/mol

reactant: CCC1CC(=[O:1])[O:2][N:3]1[CH3:4]
product: CCC(CC([OH:1])=[O:2])[N:3]=[CH2:4]
bonds: broken O2-N3, C4-H5; formed O1-H5
reaction energy: -27.1 ± 0.6 kcal/mol
barrier: 54.0 ± 0.6 kcal/mol

reactant: CCC1N(C)[O:3][C:2](=O)[CH2:1]1
product: CCC(N(C)[OH:3])[CH:1]=[C:2]=O
bonds: broken C1-H4, C2-O3; formed O3-H4
reaction energy: +32.4 ± 0.6 kcal/mol
barrier: 79.5 ± 0.6 kcal/mol

reactant: C1[C@H]2O[C@@]12[N:2]=[CH2:1].NN[CH:3]=C1C[CH2:4]1
product: NN[C@H:3](C1=[CH:4]C1)[N:2]([C@]12C[C@H]1O2)[CH3:1]
bonds: broken C4-H5; formed C1-H5, N2-C3
reaction energy: +1.5 ± 0.8 kcal/mol
barrier: 43.6 ± 0.9 kcal/mol

reactant: C[NH:1]/C=[C:2]1/S[SiH]1O
product: C/[N:1]=C/[C@H:2]1S[Si@@H]1O
bonds: broken N1-H3; formed C2-H3
reaction energy: -5.9 ± 0.5 kcal/mol
barrier: 52.5 ± 0.5 kcal/mol

reactant: CC[C@@]1(C)[C@@H]2C[C@@H:3]2[C:1]1=[NH:2]
product: CCC(C)(C1C[CH2:3]1)[C:1]#[N:2]
bonds: broken C1-C3, N2-H4; formed C3-H4
reaction energy: -21.5 ± 0.6 kcal/mol
barrier: 83.6 ± 0.7 kcal/mol

reactant: O=C=C1OC[NH:1][CH:2]([Br:3])O1
product: O=C=C1OC[N:1]=[CH:2]O1.[BrH:3]
bonds: broken N1-H4, C2-Br3; formed Br3-H4
reaction energy: +10.1 ± 0.7 kcal/mol
barrier: 17.6 ± 0.7 kcal/mol

reactant: O=[C:1]=C1OC[NH:2][CH:3](Br)[O:4]1
product: O=[CH:1]C(OC/[N:2]=[CH:3]/Br)=[O:4]
bonds: broken N2-H5, C3-O4; formed C1-H5
reaction energy: -28.9 ± 0.6 kcal/mol
barrier: 36.1 ± 0.6 kcal/mol

reactant: O=[C:1]=C1OC(Br)[NH:4][CH2:3][O:2]1
product: O=[CH:1]C(OC(Br)[N:4]=[CH2:3])=[O:2]
bonds: broken O2-C3, N4-H5; formed C1-H5
reaction energy: -24.9 ± 0.6 kcal/mol
barrier: 38.3 ± 0.6 kcal/mol